Isomers by computed energy, eV (gas phase, no zero-point energy; best shapes found; ±0.019 eV)

SC1=CCBO1  0.00
C=CBC(=O)S  1.55
B/C=C/C(=O)S  1.76
O=C(S)C1BC1  2.10
OC(=[SH+])C1[BH-]=C1  3.07

C=CC(=C)N=C=O  0.00
O=C/N=C1\C=CC1  1.14
O=C=N[C@]12C[C@H]1C2  1.38
O=C1CC2CC2=N1  1.89